Addition, calculated (gas phase, electronic energies; relative to separate molecules; closed-shell steps only)

barrier, reaction energy in kJ/mol
F.Nc1ccco1 | NC1(F)C=CCO1 | 133 ± 2 | -19 ± 2
COC=O.Cl | COC(O)Cl | 95 ± 2 | 15 ± 2
CC(=O)c1ccco1.CNC | CC(=O)[C@@H]1OC=C[C@H]1N(C)C | 197 ± 3 | 3 ± 3
O=CF.c1c[nH]cn1 | OC(F)n1ccnc1 | 219 ± 2 | -22 ± 2
BO.C[Si](C)(C)c1ccco1 | BOC1CC=C([Si](C)(C)C)O1 | 242 ± 3 | -6 ± 3
Br.O=CC(=O)O | O=CC(O)(O)Br | 82 ± 2 | -3 ± 2
O.O=Cc1ccc(F)cc1 | O=CC1(O)C=CC(F)=CC1 | 318 ± 3 | 97 ± 3
c1ccoc1.c1coc(-c2ccco2)c1 | C1=CC(c2ccoc2-c2ccco2)OC1 | 231 ± 3 | -17 ± 3
C=COC.FC(F)c1ccco1 | CO[C@@H](C)[C@@H]1C=COC1=C(F)F | 216 ± 4 | 7 ± 4
C=COC.OB(O)c1ccco1 | CO/C=C\C1(B(O)O)C=CCO1 | 256 ± 4 | 15 ± 4
C1=CCC=C1.Clc1ccc(-c2ccco2)cc1 | Clc1ccc(-c2cc(C3C=CCC3)co2)cc1 | 195 ± 5 | -88 ± 5
CN.O=Cc1ccc(F)cc1 | CNC1CC(F)=CC=C1C=O | 250 ± 3 | 52 ± 3
C[Si](C)(C)c1ccco1.NO | C[Si](C)(C)C1(NO)CC=CO1 | 244 ± 3 | -1 ± 3
C#CN(O)C=S.CP1CCC1=S | CP1CC=C1S/C=C/N(O)C=S | 92 ± 4 | -197 ± 4
C=O.Nc1ccccc1 | NC1(C=O)C=CCC=C1 | 227 ± 3 | 31 ± 3